Lowest calculated barriers found (gas phase, electronic energies; closed-shell steps only; machine-learned potential)

CC(C)C1CCPC1=O

| product | barrier (kcal/mol) | reaction energy (kcal/mol) |
|---|---|---|
| CC(C)C1CCP=C1O | 60.2 ± 0.6 | 5.5 ± 0.6 |
| CC(C)C1(C=O)CCP1 | 66.3 ± 0.7 | 17.6 ± 0.6 |
| CC(C)[C@H]1CCP2O[C@H]12 | 67.6 ± 2.1 | 3.1 ± 0.6 |
| CC(C)[C@H]1CCP2O[C@@H]12 | 68.9 ± 2.1 | 2.1 ± 0.6 |
| CC(C)CCCP=C=O | 74.2 ± 0.7 | 10.5 ± 0.6 |
| CC(C)/C=C\CPC=O | 84.3 ± 0.6 | 24.9 ± 0.6 |
| CC(C)C(C=O)CC=P | 84.3 ± 0.7 | 25.5 ± 0.6 |
| C=CC(C(O)=P)C(C)C | 88.1 ± 2.1 | 29.5 ± 0.6 |
| C=PC(=O)C(C)C(C)C | 91.9 ± 0.6 | 20.3 ± 0.6 |